Lowest calculated barriers found (gas phase, electronic energies; reactants and products apart; closed-shell steps only; machine-learned potential)

Reactant: C=CC(F)(F)F.O=P(O)(O)O
Product: O=P(O)(O)OCCC(F)(F)F
Barrier: 28.1 ± 0.8 kcal/mol
Reaction energy: -16.2 ± 0.8 kcal/mol

Reactant: C=CC(F)(F)F.O=P(O)(O)O
Product: F.O=P(O)(O)OCC=C(F)F
Barrier: 35.2 ± 0.8 kcal/mol
Reaction energy: 15.4 ± 0.8 kcal/mol

Reactant: C=CC(F)(F)F.O=P(O)(O)O
Product: CC(OP(=O)(O)O)C(F)(F)F
Barrier: 54.4 ± 0.8 kcal/mol
Reaction energy: -16.6 ± 0.8 kcal/mol


Reactant: N#C/C=C/C=[N+]=[N-]
Product: N#CC1C=CN=N1
Barrier: 24.0 ± 0.5 kcal/mol
Reaction energy: -2.0 ± 0.5 kcal/mol

Reactant: N#C/C=C/C=[N+]=[N-]
Product: N#CC=C=CN=N
Barrier: 62.7 ± 0.5 kcal/mol
Reaction energy: 27.1 ± 0.5 kcal/mol


Reactant: CSCCCN
Product: C=CCN.CS
Barrier: 68.9 ± 0.5 kcal/mol
Reaction energy: 23.2 ± 0.4 kcal/mol

Reactant: CSCCCN
Product: C=CCSC.N
Barrier: 72.1 ± 0.4 kcal/mol
Reaction energy: 13.2 ± 0.4 kcal/mol

Reactant: CSCCCN
Product: C=C.CSCN
Barrier: 84.4 ± 0.4 kcal/mol
Reaction energy: 23.9 ± 0.4 kcal/mol

Reactant: CSCCCN
Product: C=N.CCSC
Barrier: 85.0 ± 2.0 kcal/mol
Reaction energy: 21.1 ± 0.4 kcal/mol

Reactant: CSCCCN
Product: CSCC(C)N
Barrier: 115.2 ± 0.4 kcal/mol
Reaction energy: -3.9 ± 0.4 kcal/mol